Calculated relative energies of isomers, kJ/mol (gas phase, no zero-point energy; best shapes found; machine-learned potential)

| isomer | energy |
|---|---|
| CC1=CC(O)(C=N)CC1 | 0 |
| CCC(O)=C=C(C)C=N | 120 ± 3 |
| CC#CC(O)(C=N)CC | 130 ± 3 |

| isomer | energy |
|---|---|
| CC1CC(=O)/C(=C/O)O1 | 0 |
| O=C1CCCOCC1=O | 29 ± 2 |
| O=C1C=CCOC1CO | 32 ± 2 |
| C=C/C=C(/O)C(=O)CO | 49 ± 2 |
| C=CCC(=O)C(=O)CO | 49 ± 2 |
| C=CCC(=O)/C(O)=C\O | 53 ± 2 |

| isomer | energy |
|---|---|
| CC1=CC(=O)C(O)(CS(C)(=O)=O)C1 | 0 |
| C=C(C)CC(=O)C(=O)CS(C)(=O)=O | 72 ± 4 |
| C=C1COC(C(=O)CS(C)(=O)=O)C1 | 89 ± 4 |
| C=C(C)CC(=O)/C(O)=C\S(C)(=O)=O | 113 ± 4 |
| C=C(C)CC1(O)OS(C)(=O)=CC1=O | 170 ± 4 |
| C=C(C)CC1(O)OS(=C)(=O)CC1=O | 248 ± 4 |

| isomer | energy |
|---|---|
| CC(=O)/C(O)=C/S | 0 |
| CC(=O)C(=O)CS | 1 ± 2 |
| CC(=O)C1(O)CS1 | 16 ± 2 |
| CC1(O)SCC1=O | 17 ± 2 |
| C=C(O)C(=O)CS | 23 ± 2 |

| isomer | energy |
|---|---|
| CC(=O)/C=C(\C)C=O | 0 |
| C=C(C=O)C(=O)CC | 16 ± 1 |
| C=C(C=O)C(C)C=O | 30 ± 1 |
| C=CC(O)C(=C)C=O | 79 ± 1 |
| C=C(C=O)[C@@H]1O[C@H]1C | 106 ± 1 |

| isomer | energy |
|---|---|
| COCC(=O)C(=O)CC(C)=O | 0 |
| COCC(=O)C(=O)CCC=O | 20 ± 2 |
| COCC(=O)C(=O)/C=C/CO | 72 ± 2 |
| COCC(=O)C(=O)CC1CO1 | 122 ± 2 |